Calculated reactions (gas phase, electronic energies; closed-shell steps only; machine-learned potential, ±0.6 kcal/mol)

reactant: CO[Si@@](C)(F)[C@H](N)[C@H](P)Br
product: CO[Si](C)(F)Br.N/C=C\P
barrier: 42 kcal/mol

reactant: CO[Si@@](C)(F)[C@H](N)[C@H](P)Br
product: Br.CO[Si](C)(F)/C(N)=C\P
barrier: 46 kcal/mol

reactant: CO[Si@@](C)(F)[C@H](N)[C@H](P)Br
product: Br.CO[Si@@](C)(F)[C@H](N)C=P
barrier: 53 kcal/mol

reactant: CO[Si@@](C)(F)[C@H](N)[C@H](P)Br
product: CO[Si@@](C)(F)[C@H]([NH3+])[C-](P)Br
barrier: 64 kcal/mol

reactant: CO[Si@@](C)(F)[C@H](N)[C@H](P)Br
product: C=O.C[Si@H](F)[C@H](N)[C@H](P)Br
barrier: 83 kcal/mol

reactant: CO[Si@@](C)(F)[C@H](N)[C@H](P)Br
product: [CH2-][Si@](F)([NH2+]C[C@H](P)Br)OC
barrier: 97 kcal/mol

reactant: NOC1(Cl)CCO1
product: NOC(=O)CCCl
barrier: 51 kcal/mol

reactant: NOC1(Cl)CCO1
product: C=C.NOC(=O)Cl
barrier: 56 kcal/mol

reactant: NOC1(Cl)CCO1
product: C=C(Cl)ON.C=O
barrier: 59 kcal/mol

reactant: NOC1(Cl)CCO1
product: NO/C(Cl)=C\CO
barrier: 95 kcal/mol

reactant: CCN1C(=O)CNC1Cl
product: CCN1C=NCC1=O.Cl
barrier: 13 kcal/mol

reactant: CCN1C(=O)CNC1Cl
product: CCn1c[nH+]cc1O.[Cl-]
barrier: 83 kcal/mol

reactant: CCN1C(=O)CNC1Cl
product: C=C.O=C1CNC(Cl)N1
barrier: 88 kcal/mol

reactant: CCN1C(=O)CNC1Cl
product: CC/N=C(\Cl)NCC=O
barrier: 97 kcal/mol

reactant: CCN1C(=O)CNC1Cl
product: CCN(C=N)C(=O)CCl
barrier: 100 kcal/mol

reactant: CCN1C(=O)CNC1Cl
product: CCN1[C@@H](Cl)N2C[C@@]12O
barrier: 110 kcal/mol